Computed activation energies (electronic energies, gas phase; relative to separate molecules; closed-shell steps only)

Start: CC(C)=C=C(CN)NCN
- C=N.CC(C)=CC(=N)CN: activation energy 39 ± 1 kcal/mol
- C=NC(=C=C(C)C)CN.N: activation energy 60 ± 1 kcal/mol  (loss of ammonia)
- C=N.CC(C)=C=C(N)CN: activation energy 66 ± 1 kcal/mol
- CC1(C)C=C(CN)NCN1: activation energy 71 ± 1 kcal/mol

Start: FC1(Cl)CCS1
- F[C-]1CC[S+]1Cl: activation energy 45 ± 1 kcal/mol  ([1,2] shift of a group)
- ClC1=CCS1.F: activation energy 61 ± 1 kcal/mol  (loss of hydrogen fluoride)
- C=C.FC(=S)Cl: activation energy 64 ± 2 kcal/mol  (retro-[2+2] cycloaddition)
- FC1(CCl)CS1: activation energy 78 ± 1 kcal/mol
- F[C@H]1SC[C@H]1Cl: activation energy 78 ± 1 kcal/mol

Start: C1=C(C2CN2)S1.O=C/C(Cl)=N\O
- O=C[C@](Cl)(N=O)[C@]1([C@H]2CN2)CS1: activation energy 22 ± 1 kcal/mol  (addition)

Start: NN(CO)C(=O)CO
- C=O.N/N=C(/O)CO: activation energy 33 ± 1 kcal/mol  (loss of formaldehyde)
- C=O.NNC(=O)CO: activation energy 62 ± 1 kcal/mol  (loss of formaldehyde)
- NN1COC1(O)CO: activation energy 68 ± 1 kcal/mol
- NN(CO)/C(O)=C\O: activation energy 70 ± 1 kcal/mol  ([1,3] hydrogen shift)
- C=NN.O=C(O)CO: activation energy 70 ± 1 kcal/mol
- [NH3+]N([CH-]O)C(=O)CO: activation energy 74 ± 1 kcal/mol  ([1,3] hydrogen shift)
- N[NH+](CO)/C([O-])=C/O: activation energy 76 ± 1 kcal/mol  ([1,3] hydrogen shift)

Start: CC(=N)OCO.O=NSC1NO1
- C/C(=[NH+]\N=C\[O-])OCO.ON=S: activation energy 45 ± 1 kcal/mol

Start: C[C@H]1S[C@@H]1C(=S)C#CF
- C[C@H]1SC(F)=C=C2S[C@@H]21: activation energy 29 ± 1 kcal/mol
- CC(=S)/C=C(\S)C#CF: activation energy 47 ± 2 kcal/mol
- C/C=C(\S)C(=S)C#CF: activation energy 59 ± 2 kcal/mol
- CC1S/C1=C(/S)C#CF: activation energy 61 ± 1 kcal/mol  ([1,3] hydrogen shift)
- C=CC(S)C(=S)C#CF: activation energy 63 ± 1 kcal/mol
- C[C@H]1S[C@]12C(=S)/C2=C\F: activation energy 64 ± 2 kcal/mol

Start: CC/C(N)=N\C(=O)F
- CCC(N)(F)N=C=O: activation energy 29 ± 1 kcal/mol  ([1,3] shift of a group)
- C/C=C(N)/N=C(\O)F: activation energy 34 ± 1 kcal/mol  ([1,5] hydrogen shift)
- C/C=C(N)\N=C(/O)F: activation energy 36 ± 1 kcal/mol  ([1,5] hydrogen shift)
- CCC(=N)NC(=O)F: activation energy 40 ± 1 kcal/mol  ([1,3] hydrogen shift)

Start: C[C@H](O)[C@](N)(C=O)N=O
- CC=O.N/C(C=O)=N\O: activation energy 25 ± 1 kcal/mol  (loss of acetaldehyde)
- CC(O)/[N+]([O-])=C(/N)C=O: activation energy 34 ± 1 kcal/mol  ([1,2] shift of a group)
- C[C@@H]1O[C@H](O)[C@]1(N)N=O: activation energy 53 ± 1 kcal/mol